Calculated barriers (gas phase, electronic energies; relative to separate molecules; closed-shell steps only)

C=N/[N:1]=C(\C)[SH:2] → C=N[NH:1]C(C)=[S:2] ([1,3] hydrogen shift): broken S2-H3; formed N1-H3; barrier 1.12 ± 0.02 eV

C/[C:2](S)=N\N=[CH2:1] → C[C:2]1(S)N=N[CH2:1]1 (ring closure (ring of 4)): formed C1-C2; barrier 2.02 ± 0.02 eV

S/C(=N/N=[CH2:1])[CH3:2] → SC(/N=N\[CH3:1])=[CH2:2] ([1,5] hydrogen shift): broken C2-H3; formed C1-H3; barrier 2.33 ± 0.02 eV

C=N/[N:1]=[C:2](\C)[SH:3] → C=N[N:1]1[CH:2](C)[S:3]1 (rearrangement): broken S3-H4; formed N1-S3, C2-H4; barrier 2.59 ± 0.09 eV

CC(=C=[CH2:1])[CH:2]1CC/[C:3]1=C(/C)Br → C/C(C#[CH:1])=[CH:2]/CC/[CH:3]=C(/C)Br (rearrangement): broken C1-H4, C2-C3; formed C3-H4; barrier 2.87 ± 0.03 eV

NC1=[NH+]O[C@@:1]([OH:2])([Cl:3])[C@@]2(N)[BH2-]N12 → NC1=[NH+]O[C:1](=[O:2])C2(N)[BH2-]N12.[ClH:3] (loss of hydrogen chloride): broken C1-Cl3, O2-H4; formed Cl3-H4; barrier 1.15 ± 0.03 eV

C1OO[C:4]1=[NH:3].N#CC(=[CH2:1])[CH2:2]S → N#C/C([CH2:1][C:4]1([NH2:3])COO1)=[CH:2]\S (addition): broken C2-H5; formed C1-C4, H5-N3; barrier 1.85 ± 0.03 eV

N#C[C:2](CS)=[CH2:1].O1O[CH2:4]C1=[NH:3] → N#C[C:2](CS)([CH3:1])[NH:3]C1=[CH:4]OO1 (addition): broken C4-H5; formed C1-H5, C2-N3; barrier 1.87 ± 0.03 eV

C1OOC1=[NH:3].SCC(C#[N:2])=[CH2:1] → SCC(=C=[NH:2])[CH2:1]/[N:3]=C1/COO1 (addition): broken N3-H4; formed C1-N3, N2-H4; barrier 2.24 ± 0.03 eV

CC1=C(C)[CH:1]([F:2])[CH2:3]CN1 → CC1=C(C)[CH:1]=[CH:3]CN1.[FH:2] (loss of hydrogen fluoride): broken C1-F2, C3-H4; formed F2-H4; barrier 2.04 ± 0.03 eV

CC1=C(C)[NH:4][CH2:3][CH2:2][CH:1]1F → CC(/C(C)=[CH:1]/F)=[NH:4].[CH2:2]=[CH2:3] (retro-[4+2] cycloaddition): broken C1-C2, C3-N4; barrier 2.77 ± 0.03 eV

CC1=C([CH3:1])[NH:2]CCC1F → C[C-]1C(=[CH2:1])[NH2+:2]CCC1F ([1,3] hydrogen shift): broken C1-H3; formed N2-H3; barrier 3.32 ± 0.03 eV

CC1=C(C)[NH:3][CH2:2][CH2:1]C1F → C/C(=C(\C)[N:3]=[CH2:2])C(F)[CH3:1] (rearrangement): broken C1-C2, N3-H4; formed C1-H4; barrier 4.86 ± 0.03 eV

CC1N(N)[C:4]1=[CH2:3].SC/[C:2](Cl)=C\[PH2:1] → C[C@H]1N(N)[C@H:4]1[CH2:3][C@@:2](Cl)(C=[PH:1])CS (addition): broken P1-H5; formed C2-C3, H5-C4; barrier 1.15 ± 0.04 eV

CC1N(N)[C:3]1=[CH2:2].SC/C(Cl)=C\[PH2:1] → C[C@H]1N(N)[C@H:3]1[CH2:2][PH:1]/C=C(/Cl)CS (addition): broken P1-H4; formed P1-C2, H4-C3; barrier 3.11 ± 0.04 eV

C=C1C(C)N1[NH2:3].P/[CH:1]=[C:2](/Cl)CS → C=C1[C@@H](C)N1[NH:3][C@:2](Cl)(CS)[CH2:1]P (addition): broken N3-H4; formed C1-H4, C2-N3; barrier 3.68 ± 0.04 eV